Calculated reactions (gas phase, no zero-point energy; relative to separate molecules; machine-learned potential)

C=C([OH:1])[N:2](C)C(O)CC → C=C([O-:1])[NH+:2](C)C(O)CC ([1,3] hydrogen shift): broken O1-H3; formed N2-H3; barrier 1.44 ± 0.03 eV

CC[CH:3]([N:2](C)C(O)=[CH2:1])[OH:4] → C/[N:2]=C(/O)[CH3:1].CC[CH:3]=[O:4] (fragmentation): broken N2-C3, O4-H5; formed C1-H5; barrier 1.49 ± 0.03 eV

CCC(O)N(C)C(=[CH2:1])[OH:2] → CCC(O)N(C)C([CH3:1])=[O:2] ([1,3] hydrogen shift): broken O2-H3; formed C1-H3; barrier 1.84 ± 0.03 eV

C=C(O)[N:1](C)[CH:2](CC)[OH:3] → C=C(O)[NH:1]C.CC[CH:2]=[O:3] (fragmentation): broken N1-C2, O3-H4; formed N1-H4; barrier 1.97 ± 0.03 eV

C[N:2](C(O)=[CH2:1])[CH:3](O)[CH2:4]C → C/[CH:4]=[CH:3]/O.C/[N:2]=C(/O)[CH3:1] (fragmentation): broken N2-C3, C4-H5; formed C1-H5; barrier 2.33 ± 0.03 eV

CCC(N(C)[C:2](O)=[CH2:1])[OH:3] → CC[C@H]1N(C)[C@@H:2](O)[CH2:1][O:3]1 (rearrangement): broken O3-H4; formed C1-O3, C2-H4; barrier 3.89 ± 0.03 eV

C[C:4]1=[C:3]([N:2]=C=[CH2:1])[CH:5]1C → C[C:4]([CH2:1]C#[N:2])=[C:3]=[CH:5]C (rearrangement): broken N2-C3, C4-C5; formed C1-C4; barrier 2.13 ± 0.03 eV

C=C=NC1=[C:1](C)[CH:2]1[CH3:3] → C=C=N/C(=[CH:1]/C)[CH:2]=[CH2:3] (rearrangement): broken C1-C2, C3-H4; formed C1-H4; barrier 3.15 ± 0.02 eV

C=[C:1]=NC1=C(C)[CH:2]1C → C=[CH:1]N=C1C(C)=[C:2]1C ([1,5] hydrogen shift): broken C2-H3; formed C1-H3; barrier 3.18 ± 0.02 eV

C=[C:1]=NC1=C(C)[CH:2]1[CH3:3] → C=[C:1](/N=C1C(C)=[CH:2]/1)[CH3:3] ([1,5] shift of a group): broken C2-C3; formed C1-C3; barrier 3.28 ± 0.03 eV

CC1C(N=C=[CH2:1])=[C:2]1C → C[C@H]1C(=NC#[CH:1])[C@@H:2]1C ([1,5] hydrogen shift): broken C1-H3; formed C2-H3; barrier 3.54 ± 0.02 eV

CC[N:1](C#[N:2])[O:3][CH2:4]C1CO1 → C1OC1[CH:4]=[O:3].CC[N:1]=C=[NH:2] (fragmentation): broken N1-O3, C4-H5; formed N2-H5; barrier 1.43 ± 0.03 eV

C([N:3](OCC1CO1)[CH2:2][CH3:1])#[N:4] → C(=[N:3]OCC1CO1)=[NH:4].[CH2:1]=[CH2:2] (loss of ethylene): broken C1-H5, C2-N3; formed N4-H5; barrier 2.46 ± 0.03 eV

CCN(C#N)O[CH2:1][CH:2]1C[O:3]1 → CCN(C#N)O/[CH:1]=[CH:2]/C[OH:3] (rearrangement): broken C1-H4, C2-O3; formed O3-H4; barrier 2.82 ± 0.03 eV

N#C[N:3](OCC1CO1)[CH2:2][CH3:1] → N#C[NH:3]OCC1CO1.[CH2:1]=[CH2:2] (loss of ethylene): broken C1-H4, C2-N3; formed N3-H4; barrier 3.45 ± 0.03 eV

C1C[SiH2:4]/[C:3]1=[CH:2]\[OH:1] → C(C[SiH2:4][OH:1])[C:3]#[CH:2] (rearrangement): broken O1-C2, C3-Si4; formed O1-Si4; barrier 2.15 ± 0.02 eV

C(/[OH:1])=[C:2]1\CC[SiH2]1 → C(=[O:1])[CH:2]1CC[SiH2]1 ([1,3] hydrogen shift): broken O1-H3; formed C2-H3; barrier 2.27 ± 0.02 eV

O/[CH:1]=[C:2]1/CC[SiH2:3]1 → O[C:1]#[C:2]CC[SiH3:3] (rearrangement): broken C1-H4, C2-Si3; formed Si3-H4; barrier 3.14 ± 0.02 eV

C(=C1\C[CH2:2][SiH2:3]1)/[OH:1] → C(C(C[CH3:2])=[SiH2:3])=[O:1] (rearrangement): broken O1-H4, C2-Si3; formed C2-H4; barrier 4.01 ± 0.02 eV

CN1C[N:1]2[N:2]3[C-]1[S+:3]23 → CN1C[N:1]=[N:2]C1=[S:3] (rearrangement): broken N1-S3, N2-S3; barrier 0.18 ± 0.09 eV

B1ONC=[C:4]=[N:3]1.NN=C=[C:2]=C[NH2:1] → NN=C=[C:2](C=[NH:1])[C:4]1=CNOB[NH:3]1 (addition): broken N1-H5; formed C2-C4, H5-N3; barrier -0.26 ± 0.04 eV